Loss of hydrogen fluoride, calculated barrier and reaction energy (electronic energies, gas phase; products apart; closed-shell steps only; ±3 kJ/mol)

(barrier, reaction energy; kJ/mol)
- C#CC(=N)C(C)(F)CN → C#CC(=N)/C(C)=C/N.F: 255, +14
- FC(F)(F)C1CSCO1 → F.FC1(F)[C@H]2CS[C@@H]1O2: 430, +135
- Fc1ccc([C@@H]2CC[C@H](F)CC2)cc1 → F.Fc1ccc(C2CC=CCC2)cc1: 279, +65
- C=NC(F)(F)C(O)Cl → C=N/C(F)=C(\O)Cl.F: 336, +82
- O=C1SCC=NC1(O)F → F.O=C1N=CCSC1=O: 173, +48
- C=NC(F)(F)C(O)Cl → C=N/C(F)=C(/O)Cl.F: 335, +91
- OCOC1=C=CC(O)(F)CO1 → F.O=C1C=C=C(OCO)OC1: 227, +72
- C[C@]1(F)COC[C@H]1Br → C=C1COCC1Br.F: 256, +71
- CCC1(F)OCN1C#CF → C/C=C1\OCN1C#CF.F: 204, +97
- O=C(F)C1CN=C1F → F.O=C=C1CN=C1F: 266, +131
- FC(F)(F)O[C@@H]1CC[C@H](C(F)(F)F)CC1 → F.FC(F)=C1CCC(OC(F)(F)F)CC1: 341, +130
- FCC1CCCCC1 → C=C1CCCCC1.F: 263, +48
- C/C=C(/CC(F)=S)C(C)(C)O → C/C=C1/CC(=S)OC1(C)C.F: 149, -41
- OCOC1=C=CC(O)(F)CO1 → F.OCOC1=C=CC(O)=CO1: 271, +66
- CS[C@@H]1CC[C@@H](F)CC1 → CSC1CC=CCC1.F: 270, +63
- CN1NC1(N)C(C)(F)F → C=C(F)C1(N)NN1C.F: 313, +109
- C=C/C(=N/C)C(F)=S → C=CC(=C=S)N=C.F: 276, +80
- O[C@]1([C@H](F)S)CC1=S → F.OC1(C=S)CC1=S: 214, +36